Halogen transfer, calculated (gas phase, electronic energies; relative to the pair in contact; products in contact; closed-shell steps only; from a machine-learned potential)

(barrier, reaction energy; kJ/mol)
CC#[O+].FC(F)(F)c1ccc(CCl)cc1 | CC(=O)Cl.[CH2+]c1ccc(C(F)(F)F)cc1 | 37 ± 4 | 28 ± 4
CC#[O+].COCCl | C=[O+]C.CC(=O)Cl | 2 ± 2 | -20 ± 2
OCCCl.[Br-] | ClBr.[CH2-]CO | 280 ± 8 | 249 ± 8
C=[OH+].FC(F)(F)c1ccc(CCl)cc1 | F[C+](F)c1ccc(CCl)cc1.OCF | 35 ± 4 | -21 ± 4
C=[O+]C.CSCCl | C=[S+]C.COCCl | 3 ± 2 | -13 ± 2
C[C+](C)C.FC(F)(F)OCCl | CC(C)(C)F.FC(F)=[O+]CCl | 48 ± 3 | 40 ± 3
C=[NH2+].ClCc1cccs1 | C=C1C=CC=[S+]1.NCCl | 40 ± 3 | 36 ± 3
ClCc1cccs1.O=[N+]=O | C=C1C=CC=[S+]1.O=[N+]([O-])Cl | 4 ± 3 | -56 ± 3
O=[N+]=O.OCCl | C=[OH+].O=[N+]([O-])Cl | 62 ± 2 | 50 ± 2